Ring closure (ring of 6), calculated (gas phase, electronic energies; closed-shell steps only; from a machine-learned potential, ±3 kJ/mol)

(barrier, reaction energy; kJ/mol)
- CN/C(C#CC(=N)N)=C/F → CNC1=C=C=C(N)NC1F: 242, +134
- C=C/N=C(/Cl)C(C)=O → CC1=C(Cl)N=CCO1: 108, -8
- C/C=C/C(C)=C(/F)C(O)=S → CC1=CC(C)[OH+]C([S-])=C1F: 182, +157
- C#CC#CC(C)N → CC1[C-]=C=C=C[NH2+]1: 301, +292